Calculated reaction energies (electronic energies, gas phase; reactants and products apart; closed-shell steps only)

Reactant: CC1=C([SiH3])P1.CCNP
Product: CCNP[C@@]1([SiH3])P[C@@H]1C
Reaction energy: -158 ± 3 kJ/mol

Reactant: CC1=C([SiH3])P1.CCNP
Product: CCN(P)[SiH2]C1=C(C)P1.[H][H]
Reaction energy: -46 ± 3 kJ/mol

Reactant: Cc1oc(Br)cc1OCl
Product: C=C1OC(Br)=CC1=O.Cl
Reaction energy: -132 ± 3 kJ/mol

Reactant: Cc1oc(Br)cc1OCl
Product: CC1(Cl)OC(Br)=CC1=O
Reaction energy: -205 ± 3 kJ/mol

Reactant: C=C(S)C1CN1.N/C=C(/S)CO
Product: C[C@](S)([C@@H]1CN1)[C@@H](N)C(=S)CO
Reaction energy: -99 ± 4 kJ/mol

Reactant: C=C(S)C1CN1.N/C=C(/S)CO
Product: N[C@@H](CC(=S)[C@@H]1CN1)[C@H](S)CO
Reaction energy: -102 ± 4 kJ/mol

Reactant: C=C(S)C1CN1.N/C=C(/S)CO
Product: NC[C@@](S)(CO)CC(=S)[C@@H]1CN1
Reaction energy: -98 ± 4 kJ/mol

Reactant: C=C(S)C1CN1.N/C=C(/S)CO
Product: C=C(S)C1CN1.N=CC(S)CO
Reaction energy: +6 ± 4 kJ/mol

Reactant: C=C(S)C1CN1.N/C=C(/S)CO
Product: OC/C(S)=C\NC[C@@H](S)[C@H]1CN1
Reaction energy: -64 ± 4 kJ/mol

Reactant: C[C@@H]1O[C@@]12CC(O)=N2
Product: C=C(O)/N=C1/OC1C
Reaction energy: +23 ± 2 kJ/mol

Reactant: C[C@@H]1O[C@@]12CC(O)=N2
Product: C[C@@H]1O[C@@]12CC(=O)N2
Reaction energy: -65 ± 2 kJ/mol

Reactant: C[C@@H]1O[C@@]12CC(O)=N2
Product: CC1N=C(O)CC1=O
Reaction energy: -192 ± 2 kJ/mol

Reactant: C[C@@H]1O[C@@]12CC(O)=N2
Product: CC(=O)C1CC(O)=N1
Reaction energy: -92 ± 2 kJ/mol

Reactant: C[C@@H]1O[C@@]12CC(O)=N2
Product: C[C@@H]1O[C@]1(C)N=C=O
Reaction energy: -109 ± 2 kJ/mol

Reactant: C[C@@]1(C(=O)F)[C@@H]2SN21
Product: C/C(=C(\[O-])F)C1N=[S+]1
Reaction energy: +58 ± 9 kJ/mol

Reactant: C[C@@]1(C(=O)F)[C@@H]2SN21
Product: C/C(=N\C=S)C(=O)F
Reaction energy: -150 ± 2 kJ/mol

Reactant: C[C@@]1(C(=O)F)[C@@H]2SN21
Product: CC1=NC1SC(=O)F
Reaction energy: -80 ± 2 kJ/mol

Reactant: CC(Br)SN.[C]1N=CC=CO1
Product: CC(Br)S[NH2+]C1=N[CH-]C=CO1
Reaction energy: +23 ± 3 kJ/mol

Reactant: C=NC(=C)OC(O)CS
Product: C=NC(C)=O.O=CCS
Reaction energy: -12 ± 3 kJ/mol

Reactant: C=NC(=C)OC(O)CS
Product: OC(CS)OC1=NCC1
Reaction energy: -19 ± 3 kJ/mol

Reactant: C=NC(=C)OC(O)CS
Product: C=N[C@@]1(C)O[C@@H](O)CS1
Reaction energy: -84 ± 3 kJ/mol

Reactant: C=NC(=C)OC(O)CS
Product: C=C=NC.O=C(O)CS
Reaction energy: -3 ± 3 kJ/mol

Reactant: C=NC(=C)OC(O)CS
Product: C=NC(C)=O.O/C=C\S
Reaction energy: +4 ± 3 kJ/mol

Reactant: C=NC(=C)OC(O)CS
Product: C=NC(=C)O.O=CCS
Reaction energy: +49 ± 3 kJ/mol

Reactant: C#CN(C(=C)NN)C(C)=O
Product: C#C/N=C(/C)NN.C=C=O
Reaction energy: +108 ± 3 kJ/mol

Reactant: C#CN(C(=C)NN)C(C)=O
Product: C=C=NC(C)=O.C=C=NN
Reaction energy: +70 ± 3 kJ/mol

Reactant: C#CN(C(=C)NN)C(C)=O
Product: C#CN(C(C)=O)/C(C)=N\N
Reaction energy: -56 ± 3 kJ/mol